Calculated reactions (electronic energies, gas phase; relative to separate molecules)

reaction, barrier (kcal/mol)
FC(Cl)(CCBr)N=S>>F/C(CCBr)=N/SCl,37.0 ± 2.1
FC(Cl)(CCBr)N=S>>FS/N=C(\Cl)CCBr,52.3 ± 2.1
FC(Cl)(CCBr)N=S>>Br.C=CC(F)(Cl)N=S,63.3 ± 2.1
N=C1C=CC(CN)C1>>C=N.N=C1CC=CC1,54.0 ± 0.6
N=C1C=CC(CN)C1>>N=C1C[C@H]2CN[C@H]2C1,68.3 ± 0.6
N=C1C=CC(CN)C1>>NC1=C[C@H]2[C@H](N)[C@H]2C1,73.0 ± 0.6
N=C1C=CC(CN)C1>>CC1C=CC(=N)NC1,84.4 ± 0.6
N=C1C=CC(CN)C1>>NCC1=CC=C(N)C1,87.5 ± 0.6
N=C1C=CC(CN)C1>>CC(/C=C\C#N)CN,96.2 ± 0.6
N=C1C=CC(CN)C1>>C/C(=C\C=C=N)CN,97.5 ± 0.6
N=C1C=CC(CN)C1>>C=CC(CN)CC#N,101.4 ± 0.6
C=C=CC(N)(CC)N=O>>C=C=C/C(N)=C/C.N=O,41.2 ± 0.6
C=C=CC(N)(CC)N=O>>C=C.C=C=C/C(N)=N/O,43.4 ± 0.6
C=C=CC(N)(CC)N=O>>C#CC.CCC(=N)N=O,49.3 ± 0.7
C[C@H]1C[Si@H]1N.N=C/C(Br)=C/S>>C[C@H]1C[Si@@H](N)NC=C(Br)[C@H]1S,5.0 ± 0.8
C[C@H]1C[Si@H]1N.N=C/C(Br)=C/S>>CCC[SiH](N)/N=C/C(Br)=C/S,35.9 ± 0.8
C[C@H]1C[Si@H]1N.N=C/C(Br)=C/S>>C[C@H]1C[Si@]1(N)N/C=C(\Br)CS,40.7 ± 0.8
C[C@H]1C[Si@H]1N.N=C/C(Br)=C/S>>C[C@H]1C[Si@H]1N[C@H](N)/C(Br)=C/S,50.4 ± 0.8
C[C@H]1C[Si@H]1N.N=C/C(Br)=C/S>>C[C@H]1C[Si@H]1N[C@@H](S)[C@H](Br)C=N,53.7 ± 0.8
C=C=N/C=C/N.S=C=CC(=S)Br>>C=C=N[C@H]1C(=S)C=C(Br)S[C@@H]1N,6.6 ± 0.8
CC(=O)c1nnc[nH]1.O=CCC(O)=S>>C=C(O)c1nnc[nH]1.O=CCC(=O)S,18.8 ± 1.0
CC(=O)c1nnc[nH]1.O=CCC(O)=S>>C.O=CCC(=S)OC(=O)c1nnc[nH]1,65.1 ± 1.0